Partners for COC(=O)Cc1cccs1: lowest computed barriers found (gas phase, electronic energies; reactants and products apart; ±0.9 kcal/mol)

| partner | products | barrier (kcal/mol) | reaction energy (kcal/mol) |
|---|---|---|---|
| boron trifluoride | COB(F)F.O=C(F)Cc1cccs1 | 25.9 | 21.0 |
| water | CO.O=C(O)Cc1cccs1 | 48.0 | 4.8 |
| phosphaethene | CO/C(=C/c1cccs1)OPC | 29.7 | -13.7 |
| acetic acid | COC(=O)C[C@H]1SC=C[C@@H]1OC(C)=O | 40.3 | 2.9 |
| hydrazoic acid | COC(=O)C[C@]12NN=N[C@H]1C=CS2 | 30.0 | -7.7 |